Computed reactions, easiest found (gas phase, no zero-point energy; reactants and products apart; from a machine-learned potential)

{
 "reactant": "NC(F)=C=C=O.O=NC(S)CO",
 "reactions_kj_mol": [
  {
   "product": "N=C(F)C(=C=O)N(O)C(S)CO",
   "barrier": 43,
   "reaction_energy": -120,
   "error": 4,
   "type": "addition"
  },
  {
   "product": "N=C(F)C(=C=O)ONC(S)CO",
   "barrier": 108,
   "reaction_energy": -83,
   "error": 4,
   "type": "addition"
  }
 ]
}


{
 "reactant": "CC1=C[SiH2]1.C[Si]1(O)CN1",
 "reactions_kj_mol": [
  {
   "product": "CC1=C[SiH2]NC[Si]1(C)O",
   "barrier": 32,
   "reaction_energy": -333,
   "error": 3
  },
  {
   "product": "C[C@]1(O[Si@@]2(C)CN2)C[SiH2]1",
   "barrier": 222,
   "reaction_energy": -49,
   "error": 3,
   "type": "addition"
  }
 ]
}


{
 "reactant": "C[C@H]1CC[C@H]1[C@@](C)(F)S",
 "reactions_kj_mol": [
  {
   "product": "CC(=S)[C@@H]1CC[C@@H]1C.F",
   "barrier": 182,
   "reaction_energy": 44,
   "error": 3,
   "type": "loss of hydrogen fluoride"
  },
  {
   "product": "CC(F)=S.CC1CCC1",
   "barrier": 329,
   "reaction_energy": 78,
   "error": 3
  },
  {
   "product": "C.C[C@H]1CC[C@H]1C(F)=S",
   "barrier": 380,
   "reaction_energy": 57,
   "error": 9,
   "type": "loss of methane"
  }
 ]
}